Computed reactions, easiest found (gas phase, no zero-point energy; products apart; ±0.7 kcal/mol)

# N[C@@H]1N=C2OC(=O)[C@@]21O
  N#CC(O)(C=N)C(=O)O   barrier 5 kcal/mol; ΔE -73 kcal/mol
  N/C=N/C1=C(O)C(=O)O1   barrier 10 kcal/mol; ΔE -49 kcal/mol  (ring opening)
  NC(N=C=O)C(O)=C=O   barrier 12 kcal/mol; ΔE -55 kcal/mol

# C[C@@H]1S[C@@H](S)[C@H](N)OC1=S
  CC(S/C(S)=C/N)C(=O)S   barrier 29 kcal/mol; ΔE -2 kcal/mol
  CC1[SH+]C([S-])C(N)OC1=S   barrier 41 kcal/mol; ΔE 38 kcal/mol  ([1,3] hydrogen shift)
  C[C@@H]1S[C@@H](S)[C@@H]2N[C@@]1(S)O2   barrier 50 kcal/mol; ΔE 18 kcal/mol

# C/N=C(\C)C(S)C(=O)Cl
  C/N=C(\C)C1SC1=O.Cl   barrier 39 kcal/mol; ΔE 22 kcal/mol  (loss of hydrogen chloride)
  C/N=C(\C)[C@@H]1S[C@@]1(O)Cl   barrier 45 kcal/mol; ΔE 13 kcal/mol
  CN/C(C)=C(/S)C(=O)Cl   barrier 45 kcal/mol; ΔE -9 kcal/mol  ([1,3] hydrogen shift)
  C/C=N\C.O=C(Cl)C=S   barrier 85 kcal/mol; ΔE 32 kcal/mol

# O=C[C@@H]1[C@H]2CC[C@]1(S)O2
  O=C/C=C(\S)CCC=O   barrier 42 kcal/mol; ΔE -16 kcal/mol
  O=C/C=C/CCC(=O)S   barrier 42 kcal/mol; ΔE -22 kcal/mol
  O=C[C@H]1C(=S)CC[C@H]1O   barrier 45 kcal/mol; ΔE -23 kcal/mol
  O=CCC1CCC(=S)O1   barrier 62 kcal/mol; ΔE -26 kcal/mol
  CC[C@H]1OC(=S)[C@@H]1C=O   barrier 70 kcal/mol; ΔE -11 kcal/mol

# CC[C@@]1([C@@H](C)N)CSNC=N1
  C=S.CC/C(=N\C=N)C(C)N   barrier 49 kcal/mol; ΔE 33 kcal/mol  (retro-[4+2] cycloaddition)
  C=C(CC)/[NH+]=C\N[S-].CC=N   barrier 58 kcal/mol; ΔE 42 kcal/mol
  C=S.CC/C(=N/C=N)C(C)N   barrier 65 kcal/mol; ΔE 34 kcal/mol  (retro-[4+2] cycloaddition)
  CC[C@@](C=S)(/N=C\N)[C@@H](C)N   barrier 79 kcal/mol; ΔE 8 kcal/mol
  CC=N.CCC1CSNC=N1   barrier 100 kcal/mol; ΔE 20 kcal/mol

# CC1=NC2(CC2)SCC(=O)O1
  C=C=NC1(SCC(=O)O)CC1   barrier 42 kcal/mol; ΔE 18 kcal/mol
  CC(=O)/N=C1/CCC(=O)CS1   barrier 43 kcal/mol; ΔE -23 kcal/mol
  CC(N=C1CC1)OC(=O)C=S   barrier 56 kcal/mol; ΔE 35 kcal/mol
  C=C1OCCC(=S)/N=C(/C)O1   barrier 59 kcal/mol; ΔE 11 kcal/mol
  C/C(O)=N/C1(SC=C=O)CC1   barrier 59 kcal/mol; ΔE 19 kcal/mol
  CC12CCC(=N1)SCC(=O)O2   barrier 62 kcal/mol; ΔE 2 kcal/mol  ([1,3] shift of a group)
  C=C1N=C(CC)SCC(=O)O1   barrier 78 kcal/mol; ΔE -7 kcal/mol